Computed reactions, easiest found (gas phase, electronic energies; reactants and products apart; closed-shell steps only)

S=C1C=COCN1

| product | reaction energy (kcal/mol) | barrier (kcal/mol) | kind |
|---|---|---|---|
| SC1=NCOC=C1 | 9.1 ± 0.5 | 37.6 ± 0.5 | [1,3] hydrogen shift |
| C=N.O=CC=C=S | 42.4 ± 0.5 | 49.3 ± 0.5 | retro-[4+2] cycloaddition |
| SC1=C=COCN1 | 57.6 ± 0.5 | 66.4 ± 0.5 | [1,3] hydrogen shift |
| [S-]C1=CCOC=[NH+]1 | 25.0 ± 0.5 | 67.4 ± 0.5 | hydrogen shift |
| C=NC(=S)CC=O | 17.2 ± 0.5 | 72.9 ± 0.5 |  |
| N=CO/C=C\C=S | 19.9 ± 0.5 | 78.5 ± 0.5 |  |
| C1N[C@]23S[C@H]2[C@@H]3O1 | 58.2 ± 0.5 | 80.6 ± 0.5 |  |

CCSC1(OC)CO1

| product | reaction energy (kcal/mol) | barrier (kcal/mol) | kind |
|---|---|---|---|
| CCSCC(=O)OC | -41.9 ± 0.6 | 50.6 ± 0.6 |  |
| CCSC(=O)COC | -28.1 ± 0.6 | 52.2 ± 0.6 |  |
| CCOCC(=S)OC | -15.1 ± 0.6 | 59.0 ± 0.6 |  |
| C=C.COC1(S)CO1 | 25.8 ± 0.6 | 74.8 ± 0.6 | loss of ethylene |

CSN(C)N.OC1ON=C1S

| product | reaction energy (kcal/mol) | barrier (kcal/mol) | kind |
|---|---|---|---|
| CSN(C)N.OC1=C(S)NO1 | 12.8 ± 0.8 | 42.9 ± 0.8 | hydrogen shift, carried by another molecule |

C[C@H]1C(=CO)[C@H](C)N1C

| product | reaction energy (kcal/mol) | barrier (kcal/mol) | kind |
|---|---|---|---|
| CC1=C(C=O)C(C)N1C.[H][H] | 17.4 ± 0.6 | 54.5 ± 0.6 | loss of hydrogen |
| C.CC1C(C=O)=CN1C | 8.4 ± 0.6 | 63.1 ± 0.6 | loss of methane |

C=CC(=C)OC(C)=O

| product | reaction energy (kcal/mol) | barrier (kcal/mol) | kind |
|---|---|---|---|
| C=C=CCOC(C)=O | 13.2 ± 0.3 | 54.8 ± 0.3 | [3,3] sigmatropic shift |
| C#CC=C.CC(=O)O | 27.2 ± 0.3 | 58.9 ± 0.3 | loss of acetic acid |
| C=C=O.C=CC(C)=O | 23.5 ± 0.3 | 60.7 ± 0.3 | loss of ketene |
| C=C1OC(=O)CC1C | -18.1 ± 0.3 | 65.8 ± 2.0 |  |
| C=C=O.C=CC(=C)O | 33.2 ± 0.3 | 71.3 ± 0.3 | loss of ketene |
| C=CC(=C)OC(=C)O | 24.7 ± 0.3 | 74.3 ± 0.3 | [1,3] hydrogen shift |
| C=C1CCOC(=C)O1 | 18.2 ± 0.3 | 75.5 ± 0.3 |  |
| CC12CC=C(CO1)O2 | 56.0 ± 0.3 | 78.3 ± 0.3 |  |

C=CC(=C)NC(C)=O

| product | reaction energy (kcal/mol) | barrier (kcal/mol) | kind |
|---|---|---|---|
| C=CC(=C)/N=C(\C)O | 9.7 ± 0.6 | 42.7 ± 0.6 | [1,3] hydrogen shift |
| C=C=CCOC(C)=N | 32.2 ± 0.6 | 62.7 ± 0.6 | [3,3] sigmatropic shift |
| C=C/C(C)=N\C(C)=O | 3.0 ± 0.6 | 67.9 ± 0.6 | [1,3] hydrogen shift |
| C#CC=C.CC(=N)O | 45.4 ± 0.6 | 72.0 ± 0.6 |  |
| C=C1N=C(C)OC1C | -3.4 ± 0.6 | 79.5 ± 0.6 |  |
| CC12CC=C(CO1)N2 | 62.6 ± 0.6 | 80.5 ± 0.6 |  |
| C=C1CCOC(C)=N1 | 0.8 ± 0.6 | 83.8 ± 0.6 |  |
| C.C=CC(=C)N=C=O | 14.0 ± 0.6 | 84.0 ± 0.6 | loss of methane |

C[C@H]1C[C@@]12CC(=O)P2C

| product | reaction energy (kcal/mol) | barrier (kcal/mol) | kind |
|---|---|---|---|
| C=C1CC1C.CP=C=O | 33.7 ± 0.6 | 54.2 ± 0.6 | retro-[2+2] cycloaddition |
| C=P[C@@]1(CC=O)C[C@@H]1C | 11.7 ± 0.6 | 64.7 ± 0.7 |  |
| C/P=C1/CC(=O)CC1C | -20.1 ± 0.6 | 70.1 ± 0.6 |  |
| C[C@H]1C[C@@]12C=C(O)P2C | 11.6 ± 0.6 | 79.6 ± 0.6 |  |

C=CCOC(=O)Cc1ccncc1

| product | reaction energy (kcal/mol) | barrier (kcal/mol) | kind |
|---|---|---|---|
| C=CCO/C(O)=C\c1ccncc1 | 23.2 ± 0.9 | 69.6 ± 0.9 | [1,3] hydrogen shift |
| O=CCCC(=O)Cc1ccncc1 | -3.6 ± 0.9 | 74.9 ± 0.9 |  |
| C=C=C.O=C(O)Cc1ccncc1 | 25.3 ± 0.9 | 83.7 ± 0.9 |  |
| C=CC(=O)Cc1ccncc1.C=O | 29.4 ± 0.9 | 85.3 ± 0.9 | loss of formaldehyde |

C=CC(O)OC(=O)CC(=C)C

| product | reaction energy (kcal/mol) | barrier (kcal/mol) | kind |
|---|---|---|---|
| C=C(C)CC(=O)O.C=CC=O | 8.8 ± 0.4 | 19.7 ± 0.4 |  |
| C=C(C)CC(=O)OC/C=C/O | 3.9 ± 0.5 | 41.8 ± 0.5 | [3,3] sigmatropic shift |
| C=CC(O)OC1(O)CC(=C)C1 | 31.0 ± 0.5 | 73.4 ± 0.5 |  |
| C=CC(O)O/C(O)=C/C(=C)C | 22.9 ± 0.4 | 79.4 ± 0.4 | [1,3] hydrogen shift |
| C=C.C=C(C)CC(=O)OC=O | 15.2 ± 0.5 | 87.7 ± 0.4 | loss of ethylene |
| C=C[C@H](O)O[C@@H]1C=C(C)CO1 | 17.1 ± 0.4 | 96.6 ± 2.0 |  |

C=C(/C=C/C(C)(C)C)P(C)C

| product | reaction energy (kcal/mol) | barrier (kcal/mol) | kind |
|---|---|---|---|
| CP(C)C1=CC(C(C)(C)C)C1 | 8.3 ± 0.8 | 43.7 ± 0.8 | ring closure (ring of 4) |
| CP(C)[C@]12C[C@H]1[C@H]2C(C)(C)C | 27.0 ± 0.8 | 73.9 ± 0.8 |  |

COC(C)=C=C(N)[SiH3]

| product | reaction energy (kcal/mol) | barrier (kcal/mol) | kind |
|---|---|---|---|
| C=O.CC#CC(N)[SiH3] | 19.9 ± 0.6 | 52.7 ± 0.6 | loss of formaldehyde |
| CC#CC(=N)[SiH3].CO | 19.9 ± 0.6 | 52.8 ± 0.6 | loss of methanol |
| CO/C(C)=C\C(=N)[SiH3] | -14.2 ± 0.6 | 55.3 ± 0.6 | [1,3] hydrogen shift |
| CO/C(C)=C/C(=N)[SiH3] | -12.2 ± 0.6 | 57.8 ± 0.6 | [1,3] hydrogen shift |
| C=C(C#C[SiH3])OC.N | 11.9 ± 0.6 | 61.5 ± 0.6 | loss of ammonia |
| C=C(C#CN)OC.[SiH4] | 35.7 ± 0.6 | 73.3 ± 0.6 |  |

CCC(N)(C(C)=O)C(C)C

| product | reaction energy (kcal/mol) | barrier (kcal/mol) | kind |
|---|---|---|---|
| C/C(O)=C(\N)C(C)C.C=C | 37.6 ± 0.7 | 61.0 ± 0.7 | loss of ethylene |
| C=C(O)C(N)(CC)C(C)C | 13.0 ± 0.7 | 70.2 ± 0.7 | [1,3] hydrogen shift |
| CC=O.CCC(N)=C(C)C | 23.6 ± 0.7 | 72.4 ± 0.7 | loss of acetaldehyde |
| CCC.CCC(=N)C(C)=O | 15.3 ± 0.7 | 105.5 ± 0.7 |  |